Easiest computed reactions found for O=[N+]([O-])/C=C/CCl, by partner (gas phase, electronic energies; reactants and products apart)

methylborane: CBO/[N+]([O-])=C\CCCl, barrier 8 ± 1 kcal/mol, ΔE -53 ± 1 kcal/mol
dimethylborane: CB(C)O/[N+]([O-])=C\CCCl, barrier 11 ± 1 kcal/mol, ΔE -52 ± 1 kcal/mol
hydrazoic acid: O=[N+]([O-])[C@@H]1N=NN[C@H]1CCl, barrier 18 ± 1 kcal/mol, ΔE -23 ± 1 kcal/mol
trimethylphosphine: CP1(C)(C)ON(/C=C/CCl)O1, barrier 18 ± 1 kcal/mol, ΔE -18 ± 1 kcal/mol
hydrogen cyanide: [O-][N+]1=CC(CCl)N=CO1, barrier 30 ± 1 kcal/mol, ΔE -9 ± 1 kcal/mol
phosphine: ON(/C=C/CCl)OP, barrier 36 ± 2 kcal/mol, ΔE -9 ± 1 kcal/mol
methanol: CO/C=C/CCl.O=NO, barrier 50 ± 1 kcal/mol, ΔE -5 ± 1 kcal/mol